Calculated reaction path (electronic energies, gas phase; machine-learned potential, ±0.03 eV)

C=C(F)C(/C=C/C)=C(/O)Cl → C=C(F)/C(=C/CC)C(=O)Cl ([1,5] hydrogen shift)

18
reactant, positions in Å
C -2.979 1.131 -0.158
C -1.838 0.620 -0.600
F -1.509 0.792 -1.903
C -0.782 -0.089 0.128
C 0.595 0.381 -0.127
C 1.661 -0.397 -0.354
C 3.034 0.128 -0.625
C -1.020 -1.078 1.012
O -0.088 -1.683 1.768
Cl -2.566 -1.736 1.341
H -3.245 1.032 0.880
H -3.652 1.631 -0.838
H 0.722 1.460 -0.168
H 1.531 -1.475 -0.387
H 3.384 -0.211 -1.601
H 3.748 -0.235 0.114
H 3.047 1.216 -0.613
H 0.751 -1.228 1.604

18
transition state, 1.03 eV above the reactant
C -3.010 1.132 -0.287
C -1.881 0.633 -0.774
F -1.560 0.936 -2.058
C -0.822 -0.188 -0.174
C 0.512 0.189 -0.434
C 1.652 -0.523 -0.042
C 3.000 0.150 -0.075
C -0.980 -1.129 0.851
O -0.007 -1.729 1.387
Cl -2.528 -1.416 1.583
H -3.295 0.958 0.734
H -3.649 1.717 -0.929
H 0.643 1.195 -0.824
H 1.663 -1.584 -0.292
H 3.473 0.048 -1.053
H 3.671 -0.290 0.660
H 2.913 1.211 0.150
H 1.001 -1.050 1.051

18
product, -0.69 eV relative to the reactant
C -2.975 1.227 0.147
C -1.693 1.238 -0.206
F -1.245 2.214 -1.016
C -0.640 0.316 0.212
C 0.654 0.515 -0.080
C 1.802 -0.366 0.285
C 2.569 -0.825 -0.953
C -1.041 -0.882 1.003
O -0.741 -1.121 2.125
Cl -2.013 -2.043 0.061
H -3.354 0.459 0.799
H -3.647 1.981 -0.229
H 0.888 1.394 -0.670
H 1.468 -1.225 0.864
H 1.938 -1.440 -1.594
H 3.439 -1.413 -0.666
H 2.915 0.026 -1.539
H 2.473 0.204 0.932

Changing bonds at start, saddle and product (Å; atoms numbered as listed): O9–H18 0.97, 1.26, 3.68; C6–H18 2.31, 1.38, 1.09